Calculated reactions (gas phase, no zero-point energy; relative to separate molecules)

C=CC#COO.CC(P)=C1CC1
→ CC1(P)CC=C=C(OO)C12CC2: Ea = 24 ± 1 kcal/mol  ([4+2] cycloaddition)

---

C=C1C[C@@H]1[C@@](N)(NO)SC
→ C=C1CC1/C(N)=N\O.CS: Ea = 38 ± 1 kcal/mol  (loss of methanethiol)
→ C=C1CC1C(=N)N.CSO: Ea = 67 ± 2 kcal/mol
→ CC1=CC1.CSC(=N)NO: Ea = 67 ± 1 kcal/mol
→ C#C[C@H](C)[C@@](N)(NO)SC: Ea = 84 ± 2 kcal/mol

---

C=C(CO)C(O)(F)CO
→ C=C(CO)C(=O)CO.F: Ea = 40 ± 1 kcal/mol  (loss of hydrogen fluoride)
→ C=C(CO)/C(O)=C/O.F: Ea = 52 ± 1 kcal/mol  (loss of hydrogen fluoride)
→ C/C(CO)=C(/O)F.C=O: Ea = 55 ± 1 kcal/mol  (loss of formaldehyde)
→ C/C(CO)=C(\O)F.C=O: Ea = 56 ± 1 kcal/mol  (loss of formaldehyde)
→ C[C@@]1(CO)OC[C@@]1(O)F: Ea = 70 ± 1 kcal/mol
→ OC[C@@H]1COC[C@@]1(O)F: Ea = 77 ± 1 kcal/mol
→ C=CC(O)(F)CO.C=O: Ea = 97 ± 1 kcal/mol  (loss of formaldehyde)